Loss of bromomethane: 6 computed examples (gas phase, electronic energies; closed-shell steps only; ±3 kJ/mol)

(barrier; kJ/mol)
C=NCC(Cl)(Br)OC>>C=NCC(=O)Cl.CBr  276
CCC(=O)C(C)(Br)OC>>CBr.CCC(=O)C(C)=O  297
CC/N=C(\Br)N(C)N>>CBr.CCN=C=NN  339
COc1ccc(COCBr)cc1>>CBr.COc1ccc(C=O)cc1  372
CCCOCBr>>CBr.CCC=O  374
CCC(O)(CBr)C(C)=O>>CBr.CCC(=O)C(C)=O  387